Computed reactant, transition state and product (electronic energies, gas phase; ±1.4 kcal/mol)

C=C[C@@](Cl)(C=S)[C@H](Br)OC → CO[C@@H](Br)C1=CCS[C@@H]1Cl

Reactant (Å):
C -1.6 -0.7 2.5
C -0.6 -0.9 1.6
C -0.6 -0.4 0.2
Cl -1.0 -1.8 -0.9
C -1.6 0.7 0.0
S -3.0 0.7 -0.8
C 0.8 0.1 -0.3
Br 1.5 1.4 1.0
O 0.7 0.6 -1.5
C 1.9 0.7 -2.2
H -2.4 -0.2 2.3
H -1.5 -1.2 3.5
H 0.3 -1.5 1.8
H -1.3 1.6 0.5
H 1.5 -0.8 -0.2
H 2.6 1.5 -1.7
H 2.4 -0.2 -2.2
H 1.7 1.1 -3.2

Transition state (Å), 37.5 kcal/mol above it:
C -2.0 -0.5 2.1
C -0.9 -1.0 1.4
C -0.6 -0.4 0.1
Cl -0.6 -1.9 -1.2
C -1.6 0.5 -0.2
S -3.1 0.4 0.5
C 0.8 0.1 -0.2
Br 1.2 1.5 1.2
O 0.9 0.6 -1.4
C 2.3 0.8 -1.9
H -1.9 0.5 2.5
H -2.5 -1.2 2.8
H -0.5 -2.0 1.6
H -1.4 1.3 -1.0
H 1.6 -0.7 0.0
H 2.8 1.5 -1.2
H 2.8 -0.2 -1.9
H 2.2 1.2 -2.9

Product (Å), at -24.9 kcal/mol:
C -2.2 -0.5 1.9
C -0.8 -0.2 1.7
C -0.4 -0.1 0.5
Cl -1.0 -1.9 -1.5
C -1.4 -0.4 -0.6
S -3.0 -0.4 0.3
C 1.0 0.1 -0.1
Br 2.3 0.6 1.4
O 1.0 1.0 -1.1
C 2.2 1.1 -1.8
H -2.7 0.2 2.6
H -2.3 -1.5 2.4
H -0.1 -0.1 2.6
H -1.5 0.4 -1.4
H 1.4 -0.8 -0.4
H 3.0 1.5 -1.2
H 2.4 0.1 -2.2
H 1.9 1.8 -2.7

Bond lengths, start to saddle to product (Å; atoms in order): C3-Cl4 1.80, 1.95, 2.71; C1-S6 3.85, 2.13, 1.82; Cl4-C5 2.75, 2.80, 1.82